[1,4] hydrogen shift, calculated barrier (gas phase, no zero-point energy; closed-shell steps only)

(barrier; kJ/mol)
N#Cc1ccc(CC(=C=O)CO)cc1>>N#Cc1ccc(/C=C(\[C]O)CO)cc1  362 ± 4
CC(=O)CC(=C=O)P(C)C>>C=P(C)=C(C=O)CC(C)=O  223 ± 3
CCCC(S)=C=O>>CCCC([S-])=C=[OH+]  244 ± 9
C=C(CO)OP>>C/C(CO)=[O+]\[PH-]  178 ± 2
C=C1CCNC1=C=S>>CC1=C(C#[S+])[N-]CC1  381 ± 9
C=CCC=C=O>>C=C/C=C\[C]O  355 ± 1